Calculated reactions, lowest barriers found (gas phase, electronic energies; reactants and products apart; closed-shell steps only; ±0.6 kcal/mol)

product, barrier, reaction energy (kcal/mol)

C#CCCCS.CN(C)CO
CN(C)CO/C=C\CCCS	76.8	-27.9  (addition)
CC1=NC(C)C=C=C1O
CC1=NC(C)C=CC1=O	20.7	-52.3  ([1,3] hydrogen shift)
C#C/C(O)=C(C)\N=C\C	30.1	-3.2  (ring opening)
CC1=C(O)C#CC(C)N1	60.3	24.4  ([1,5] hydrogen shift)
C=C1NC(C)C=C=C1O	70.5	6.6  ([1,3] hydrogen shift)
CN(N)C(=C=O)C(N)=S
C/N=C(\C(N)=O)C(N)=S	38.8	-45.8  ([1,3] shift of a group)
CN(N)C(=C=O)C(=N)S	42.9	16.9  ([1,3] hydrogen shift)
CN1NC(=O)/C1=C(\N)S	47.1	2.0
CN=N.NC(=S)C#CO	56.0	47.4
C[C@H]1C[C@@H](OC=N)O[C@@]1(C)P
CC(=P)[C@@H](C)C[C@H](O)OC=N	53.8	4.3
C#N.C[C@H]1C[C@@H](O)O[C@@]1(C)P	65.4	10.5  (loss of hydrogen cyanide)
CCC(OC)/C([SiH3])=C(/C)O
CC/C=C(/[SiH3])C(C)=O.CO	29.9	13.3  (loss of methanol)
CC.CO/C=C(/[SiH3])C(C)=O	67.2	12.6  (loss of ethane)
CO[C@H]1CC[C@@](C)(O)[C@H]1[SiH3]	91.6	-7.9
C.CCC(OC)C([SiH3])=C=O	95.9	15.4  (loss of methane)
CC(=O)C1(N=C=O)CO1
CC(=O)/C(C=O)=N/C=O	56.5	1.7
CC(=O)C(=O)CN=C=O	62.1	-20.1
C=C(O)C1(N=C=O)CO1	73.9	11.0  ([1,3] hydrogen shift)